Calculated reactions, lowest barriers found (gas phase, electronic energies; reactants and products apart; closed-shell steps only; machine-learned potential)

{
 "reactant": "NOC(O)(N=O)C(=O)F",
 "reactions_kcal_mol": [
  {
   "product": "N=O.NOC(=O)C(=O)F",
   "barrier": 37.1,
   "reaction_energy": 9.2,
   "error": 2.1
  },
  {
   "product": "N=O.O=N/C(O)=C(/O)F",
   "barrier": 56.3,
   "reaction_energy": 39.1,
   "error": 0.7
  },
  {
   "product": "NO[C@]1(N=O)O[C@@]1(O)F",
   "barrier": 57.7,
   "reaction_energy": 28.7,
   "error": 0.7
  }
 ]
}

* * *

{
 "reactant": "C=CC(F)CBr.C=CC1COC1",
 "reactions_kcal_mol": [
  {
   "product": "CC(C/C=C(\\F)CBr)C1COC1",
   "barrier": 35.2,
   "reaction_energy": -28.3,
   "error": 0.8,
   "type": "addition"
  },
  {
   "product": "CC(C/C=C(/F)CBr)C1COC1",
   "barrier": 35.6,
   "reaction_energy": -27.2,
   "error": 0.8,
   "type": "addition"
  },
  {
   "product": "Br.C=C[C@H](F)[C@@H]1C[C@@H]1C1COC1",
   "barrier": 46.7,
   "reaction_energy": 0.4,
   "error": 0.9
  },
  {
   "product": "C[C@H](/C=C/C1COC1)[C@@H](F)CBr",
   "barrier": 56.1,
   "reaction_energy": -27.9,
   "error": 2.2,
   "type": "addition"
  }
 ]
}

* * *

{
 "reactant": "CCCC(N)(Cl)Br",
 "reactions_kcal_mol": [
  {
   "product": "Br.CCCC(=N)Cl",
   "barrier": 20.9,
   "reaction_energy": 10.2,
   "error": 0.5,
   "type": "loss of hydrogen bromide"
  },
  {
   "product": "CCCC(=N)Br.Cl",
   "barrier": 26.9,
   "reaction_energy": 8.8,
   "error": 0.5,
   "type": "loss of hydrogen chloride"
  },
  {
   "product": "Br.CC/C=C(/N)Cl",
   "barrier": 75.3,
   "reaction_energy": 18.8,
   "error": 0.5,
   "type": "loss of hydrogen bromide"
  }
 ]
}

* * *

{
 "reactant": "C=C/C(C)=C(/C)C(C)(C)ON",
 "reactions_kcal_mol": [
  {
   "product": "C=CC(C)C(C)=C(C)C.N=O",
   "barrier": 51.1,
   "reaction_energy": 28.7,
   "error": 0.8
  }
 ]
}

* * *

{
 "reactant": "CC(C)/C(=C/C#N)CN",
 "reactions_kcal_mol": [
  {
   "product": "CC(C)C(C=N)CC#N",
   "barrier": 52.6,
   "reaction_energy": -2.8,
   "error": 0.6
  }
 ]
}

* * *

{
 "reactant": "C[C@H]1C[C@H](F)C1(F)F",
 "reactions_kcal_mol": [
  {
   "product": "C=CC(F)(F)C(C)F",
   "barrier": 68.0,
   "reaction_energy": -2.9,
   "error": 2.1
  },
  {
   "product": "CC1C=CC1(F)F.F",
   "barrier": 70.8,
   "reaction_energy": 16.8,
   "error": 0.6,
   "type": "loss of hydrogen fluoride"
  },
  {
   "product": "CC1=C(F)C(F)C1.F",
   "barrier": 72.9,
   "reaction_energy": 21.5,
   "error": 0.6,
   "type": "loss of hydrogen fluoride"
  },
  {
   "product": "CC1CC(F)=C1F.F",
   "barrier": 75.5,
   "reaction_energy": 25.6,
   "error": 0.6,
   "type": "loss of hydrogen fluoride"
  },
  {
   "product": "CC1CC1=C(F)F.F",
   "barrier": 86.6,
   "reaction_energy": 34.1,
   "error": 0.6,
   "type": "loss of hydrogen fluoride"
  }
 ]
}

* * *

{
 "reactant": "C=CCCBN.NC1CSN1",
 "reactions_kcal_mol": [
  {
   "product": "C[C@H](CCBN)N[C@H]1CSN1",
   "barrier": 56.9,
   "reaction_energy": -18.5,
   "error": 0.8,
   "type": "addition"
  },
  {
   "product": "NBCCCCN1SCC1N",
   "barrier": 74.3,
   "reaction_energy": -21.3,
   "error": 0.8,
   "type": "addition"
  }
 ]
}

* * *

{
 "reactant": "C=CC[C@H]1C[C@H](S)NCC1=C",
 "reactions_kcal_mol": [
  {
   "product": "C=CC[C@H]1C[C@H]([S-])[NH2+]CC1=C",
   "barrier": 32.2,
   "reaction_energy": 17.2,
   "error": 0.8,
   "type": "[1,3] hydrogen shift"
  },
  {
   "product": "C=CCC1C=CNCC1=C.S",
   "barrier": 45.5,
   "reaction_energy": 17.6,
   "error": 0.8,
   "type": "loss of hydrogen sulfide"
  },
  {
   "product": "C=CCC(CC(=N)S)C(=C)C",
   "barrier": 69.2,
   "reaction_energy": 3.9,
   "error": 0.8
  },
  {
   "product": "C=C1CN2CCC[C@H]1C[C@@H]2S",
   "barrier": 97.6,
   "reaction_energy": -9.4,
   "error": 0.8
  }
 ]
}

* * *

{
 "reactant": "C=C/C(C)=C/NCC",
 "reactions_kcal_mol": [
  {
   "product": "CCNC1CC=C1C",
   "barrier": 38.6,
   "reaction_energy": 12.8,
   "error": 0.6,
   "type": "ring closure (ring of 4)"
  },
  {
   "product": "C/C=C(C)/C=N/CC",
   "barrier": 81.8,
   "reaction_energy": -5.6,
   "error": 0.6,
   "type": "[1,5] hydrogen shift"
  }
 ]
}

* * *

{
 "reactant": "CCCBC1=CNNC(O)S1",
 "reactions_kcal_mol": [
  {
   "product": "CCC[BH-]1[S+]=C1CNNC=O",
   "barrier": 40.0,
   "reaction_energy": 5.4,
   "error": 0.8
  },
  {
   "product": "CCCBC(=S)C=N.N=CO",
   "barrier": 42.4,
   "reaction_energy": 7.8,
   "error": 0.8,
   "type": "retro-[4+2] cycloaddition"
  },
  {
   "product": "CCCB/C(=C/NN)SC=O",
   "barrier": 50.4,
   "reaction_energy": 3.4,
   "error": 0.8
  },
  {
   "product": "CCC/[BH-]=C(\\C=N)[S+]1NC1O",
   "barrier": 58.6,
   "reaction_energy": 27.4,
   "error": 2.1,
   "type": "[1,4] shift of a group"
  },
  {
   "product": "CCCBC(=S)CN/N=C/O",
   "barrier": 62.8,
   "reaction_energy": 18.7,
   "error": 0.8
  },
  {
   "product": "CCC[BH-]1[S+]=C1CN/N=C\\O",
   "barrier": 72.6,
   "reaction_energy": 12.9,
   "error": 0.8
  }
 ]
}

* * *

{
 "reactant": "C=C(S)SNC.OCSC#CS",
 "reactions_kcal_mol": [
  {
   "product": "CNSC(C)(S)C(=C=S)SCO",
   "barrier": 10.9,
   "reaction_energy": -37.5,
   "error": 0.9,
   "type": "addition"
  },
  {
   "product": "CNSC(=S)C/C(S)=C/SCO",
   "barrier": 22.5,
   "reaction_energy": -49.8,
   "error": 0.8,
   "type": "addition"
  }
 ]
}

* * *

{
 "reactant": "CC1=NCON1",
 "reactions_kcal_mol": [
  {
   "product": "CC1=NC[OH+][N-]1",
   "barrier": 52.9,
   "reaction_energy": 36.2,
   "error": 0.4,
   "type": "[1,2] hydrogen shift"
  },
  {
   "product": "C=C1NCON1",
   "barrier": 76.6,
   "reaction_energy": 14.2,
   "error": 0.4,
   "type": "[1,3] hydrogen shift"
  }
 ]
}